Isomers by computed energy, kcal/mol (gas phase, electronic energies; best shapes found; from a machine-learned potential, ±0.6 kcal/mol)

| isomer | energy |
|---|---|
| CCC(=O)[C@]1(C)C(C)=C[C@@H]1C | 0.0 |
| C/C=C1\[C@H](C)[C@@]1(C)C(=O)CC | 10.5 |
| CC#CC(C)/C(C)=C(\O)CC | 16.9 |

| isomer | energy |
|---|---|
| F/C=C1\CSC(=S)O1 | 0.0 |
| FC1=COC(=S)SC1 | 4.5 |
| C=C(F)C1OC(=S)S1 | 9.3 |
| FC1=CS[C@]2(S)O[C@H]12 | 19.5 |
| F/C(C=S)=C/OC=S | 20.7 |

| isomer | energy |
|---|---|
| CC(=S)C1CNCS1 | 0.0 |
| C/C(S)=C/CNC=S | 2.9 |
| CC1=CCNCSS1 | 4.4 |
| C=C(S)C1CNCS1 | 5.6 |
| C=NCC(S)C(C)=S | 17.0 |
| C/C([S-])=C1/C[NH2+]CS1 | 31.4 |

| isomer | energy |
|---|---|
| CCC1=NCC1=C=CCO | 0.0 |
| CCC1=C(C#CCO)CN1 | 5.0 |
| OCC=C=C1CNC12CC2 | 19.0 |
| C/C=C1\[NH2+]CC1=C=[C-]CO | 49.7 |

| isomer | energy |
|---|---|
| CN[C@H](C)[C@@]1(C)CCS1 | 0.0 |
| C=N[C@H](C)[C@@H](C)SCC | 0.4 |
| C=C(SCC)C(C)NC | 4.6 |
| C[CH-]/[S+]=C(\C)C(C)NC | 36.0 |

| isomer | energy |
|---|---|
| P/C=N\C=C\B1CO1 | 0.0 |
| COB1C=C1/N=C\P | 2.3 |
| COB=C/C=N/C=P | 6.1 |

| isomer | energy |
|---|---|
| O=C1OC(=O)C(F)OC1=O | 0.0 |
| O=CC(=O)OC(=O)C(=O)F | 9.8 |
| O=c1oc(O)c(F)oc1=O | 24.6 |

| isomer | energy |
|---|---|
| C#CB(C)C(C)CBr | 0.0 |
| CB1C/C1=C(\C)CBr | 14.2 |
| CB1C/C1=C(/C)CBr | 14.3 |
| C#CC(C)(BC)CBr | 16.9 |
| CBC1=CC1(C)CBr | 25.1 |

| isomer | energy |
|---|---|
| C=C(C)[Si]1(O)CCPN1 | 0.0 |
| C=C(C)[SiH]1CC[PH](=N)O1 | 22.1 |
| C[C@H]1CP2CC[Si@H]1ON2 | 61.3 |
| C=C(C)[SiH]1CCPNO1 | 75.1 |
| C=C(C)[SiH](CC)ON=P | 94.1 |

| isomer | energy |
|---|---|
| CC[C@H]1CC(=N)[C@H](CC)C1 | 0.0 |
| CC[C@]1(C)C[C@@]1(C=N)CC | 24.4 |
| CCC(=C=N)CC(C)CC | 25.3 |